Easiest computed reactions found for CC(=O)c1ccco1, by partner (gas phase, electronic energies; reactants and products apart; ±0.7 kcal/mol)

| partner | products | barrier (kcal/mol) | reaction energy (kcal/mol) |
|---|---|---|---|
| hydroxylamine | CC(O)([NH2+][O-])c1ccco1 | 8 | 4 |
| phosphaethene | CC(=O)[C@@]12C=C[C@@H](CP1)O2 | 8 | -18 |
| methylenetrimethylphosphorane | C=C(OP(C)(C)(C)C)c1ccco1 | 10 | -14 |
| formonitrile oxide | CC(=O)[C@@]12OC=C[C@@H]1C=NO2 | 16 | -30 |
| borane | Bc1ccco1.CC=O | 18 | -12 |
| hydrogen chloride | CC(O)(Cl)c1ccco1 | 24 | -4 |
| dimethylamine | CN(C)C(C)(O)c1ccco1 | 27 | -8 |
| N,N-dimethylvinylamine | CC(=O)[C@@]12C=C[C@@H](O1)[C@@H](N(C)C)C2 | 31 | -5 |
| hydrogen cyanide | CC(=O)[C@@]12C=C[C@@H](C=N1)O2 | 36 | 18 |